Calculated reactions (electronic energies, gas phase; ±0.7 kcal/mol)

CN[CH:2](C(O)=[CH2:1])[S:3]/C=[CH:4]\C → CN/[CH:2]=C(\O)[CH2:1][CH:4](C)C=[S:3] ([3,3] sigmatropic shift): broken C2–S3; formed C1–C4; activation energy 23.7 kcal/mol; reaction energy -1.1 kcal/mol

CNC(S/[CH:3]=[CH:4]\C)C(=[CH2:1])[OH:2] → CN[C@H]1S[C@@H:3]([CH2:4]C)[CH2:1]C1=[O:2] (rearrangement): broken O2–H5; formed C1–C3, C4–H5; activation energy 46.8 kcal/mol; reaction energy -24.9 kcal/mol

CNC(S/[CH:3]=[CH:4]\C)C(=[CH2:1])[OH:2] → CN[C@@H]1S[C@@H:3]([CH2:4]C)[CH2:1]C1=[O:2] (rearrangement): broken O2–H5; formed C1–C3, C4–H5; activation energy 47.2 kcal/mol; reaction energy -24.8 kcal/mol

C/C=C\SC(NC)C(=[CH2:1])[OH:2] → C/C=C\SC(NC)C([CH3:1])=[O:2] ([1,3] hydrogen shift): broken O2–H3; formed C1–H3; activation energy 62.3 kcal/mol; reaction energy -9.4 kcal/mol